[1,2] hydrogen shift, calculated barrier (electronic energies, gas phase; closed-shell steps only)

barrier in kcal/mol
[CH2+]/C(C)=C\C(C)C>>C=C(C)C[C+](C)C  5.3 ± 0.3
N#CC#CC1=[C-][O+]=CC1>>N#CC#CC1=CCO[C]1  17.2 ± 0.7
FC1(F)OC=[NH+][SiH-]1>>FC1(F)OC=N[SiH2]1  48.6 ± 0.5
CC1NC/C1=N\O>>CC1NC/C1=[NH+]\[O-]  57.7 ± 0.5
C=NCC#CS>>C=N/C=C\[C]S  62.1 ± 0.5
C/C=C/C(C#CO)CF>>C/C=C/C(=C\[C]O)CF  63.6 ± 0.6
CCC1(CC)CN1C>>CCC1(CC)[CH-][NH+]1C  65.8 ± 0.6
C=C1NCC/C1=N/N>>C=C1NCC[C-]1[NH+]=N  67.2 ± 0.6
CN(C)C1C(=O)CC1(C)C>>[CH2-][NH+](C)C1C(=O)CC1(C)C  79.6 ± 0.7
CC1=NC(=O)N2NCC1N2>>CC1=C2CNN([NH2+]2)C([O-])=N1  84.2 ± 0.7
CC(CNN)(NO)C(=O)O>>CC([CH-][NH2+]N)(NO)C(=O)O  85.3 ± 0.7
Cc1cc(C=O)c[nH]1>>CC1=CC(C=O)=[C-][NH2+]1  89.6 ± 0.6